Loss of acetylene, calculated reaction energy and barrier (gas phase, electronic energies; products apart; closed-shell steps only; machine-learned potential, ±0.5 kcal/mol)

reaction energy, barrier in kcal/mol
C[N+]12C=C1[CH-]2 | C#C.[C-]#[N+]C | -67 | 52
C=CO/C(Cl)=C/C | C#C.CCC(=O)Cl | 10 | 53
C#CC1(C)C=CN(CC)C1 | C#C.CCn1ccc(C)c1 | 2 | 64
C=CC(C=N)(CO)SN | C#C.N/C=C(\CO)SN | 37 | 70
C=CC(C)(C=C)OC | C#C.C/C=C(\C)OC | 32 | 70
C=CC(C)(F)/C=C/C | C#C.CC/C=C(/C)F | 38 | 74